Calculated reactions, lowest barriers found (electronic energies, gas phase; products apart; machine-learned potential)

reaction, reaction energy, barrier (kcal/mol)
C=C[C@@H](C)[C@H]([SiH3])NC -> C/C=C\C.C/N=C\[SiH3] | +18.6 ± 0.6 | 47.5 ± 0.6
C=C[C@@H](C)[C@H]([SiH3])NC -> C/C=C/C.C/N=C/[SiH3] | +15.3 ± 0.6 | 50.8 ± 0.6
C=C[C@@H](C)[C@H]([SiH3])NC -> C/N=C\[SiH3].C=CCC | +20.0 ± 0.6 | 101.7 ± 0.6
CC1=CCOC(F)C1 -> C=CC(=C)C.O=CF | +18.2 ± 0.6 | 45.9 ± 0.6
CC1=CCOC(F)C1 -> CC1=CCOC=C1.F | +16.6 ± 0.6 | 51.5 ± 0.6
CC1=CCOC(F)C1 -> CC(=C/CO)/C=C/F | +20.9 ± 0.6 | 79.1 ± 0.6
CCB(O)C(C)NC=O -> CCB(O)C(C)/N=C/O | +11.3 ± 0.6 | 51.9 ± 0.7
N=C1CN2OC[C@@H]1[C@@]2(O)F -> N=C1CNOCC1C(=O)F | -6.4 ± 0.7 | 49.5 ± 0.7
N=C1CN2OC[C@@H]1[C@@]2(O)F -> N=CC(=N)C(CO)C(=O)F | -35.3 ± 0.7 | 68.0 ± 0.7
N=C1CN2OC[C@@H]1[C@@]2(O)F -> NC1=CN2OC[C@@H]1[C@@]2(O)F | +7.1 ± 0.7 | 80.2 ± 0.7
N#COC1CNCS1 -> O=C=NC1CNCS1 | -24.6 ± 0.6 | 33.4 ± 0.6
N#COC1CNCS1 -> C=NCC(S)OC#N | +16.9 ± 0.6 | 44.5 ± 0.6
CNC(C)(C)CC=S -> C=CS.CN=C(C)C | +17.7 ± 0.6 | 23.2 ± 0.6
CNC(C)(C)CC=S -> CC(C)=CC=S.CN | +12.5 ± 0.6 | 49.1 ± 0.6
CNC(C)(C)CC=S -> CN1SCCC1(C)C | -7.1 ± 0.6 | 58.7 ± 0.6
CNC(C)(C)CC=S -> C=C(C)CC=S.CN | +19.8 ± 0.6 | 71.2 ± 0.6
O=C(O)SN1COC(O)=N1 -> O=C1NN(SC(=O)O)CO1 | -9.6 ± 0.7 | 21.5 ± 0.7
O=C(O)SN1COC(O)=N1 -> C=[N+](/N=C(\[O-])O)SC(=O)O | +11.9 ± 0.7 | 23.5 ± 0.7
O=C(O)SN1COC(O)=N1 -> OC(=S)OC1(O)N=NCO1 | +4.6 ± 0.7 | 31.2 ± 0.7
O=C(O)SN1COC(O)=N1 -> O=C1OC(O)=NN(CO)S1 | +8.3 ± 0.7 | 56.6 ± 0.7
O=C(O)SN1COC(O)=N1 -> O=C=NN(CO)SC(=O)O | +8.9 ± 0.7 | 62.2 ± 0.7
CC1=C=CCC(C)(Cl)O1 -> C=CC#CC.CC(=O)Cl | -8.6 ± 0.6 | 30.9 ± 0.6
CC1=C=CCC(C)(Cl)O1 -> C=C1CC=C=C(C)O1.Cl | +18.5 ± 0.6 | 36.1 ± 0.7
CC1=C=CCC(C)(Cl)O1 -> C=C(Cl)CC=C=C(C)O | -10.3 ± 0.6 | 52.1 ± 2.1